Calculated reaction energies (gas phase, electronic energies; products apart; ±0.7 kcal/mol)

Start: CC1(O)NCC(=O)[SiH2]O1

| product | reaction energy (kcal/mol) | kind |
|---|---|---|
| CC(=O)NCC(=O)[SiH2]O | -15.2 |  |
| C/C(O)=N/CC(=O)[SiH2]O | -0.1 |  |
| C=C(O)NCC(=O)[SiH2]O | 12.2 |  |
| C[C@]12NC[C@](O)(O1)[SiH2]O2 | 5.0 |  |
| CC1(O)NCC(O)=[SiH]O1 | 34.4 | [1,3] hydrogen shift |

Start: C=C[C@]1(Br)CSC[C@H](S)C1

| product | reaction energy (kcal/mol) | kind |
|---|---|---|
| Br.C=CC1=CSCC(S)C1 | 13.3 | loss of hydrogen bromide |
| Br[C@@]12CCS[C@@H](CSC1)C2 | -19.4 |  |
| C=CC(Br)(CS)CC(=C)S | 21.0 |  |
| C=CC(C)(Br)CSCC=S | 20.5 |  |
| C=CC(Br)(CC=S)CSC | 23.0 |  |
| S[C@@H]1C[C@]2(Br)CC[C@H]1SC2 | -17.9 |  |